Loss of acetylene: 5 computed examples (gas phase, no zero-point energy; products apart; closed-shell steps only; from a machine-learned potential, ±3 kJ/mol)

(reaction energy; kJ/mol)
C=CC(C)(CCl)C(=C)Cl → C#C.C/C(Cl)=C(\C)CCl: +147
C=CC(C=C)OSC → C#C.C/C=C/OSC: +151
C=COC(=S)C/C=C/C → C#C.C/C=C/CC(=O)S: +111
C=CC(C)(CCl)C(=C)Cl → C#C.C/C(Cl)=C(/C)CCl: +146
C=CCC(=N)OC=C → C#C.C=CCC(N)=O: +75